Lowest calculated barriers found (electronic energies, gas phase; reactants and products apart; closed-shell steps only; machine-learned potential)

reaction, barrier, reaction energy (kJ/mol)
CC1=C(O)CCCO1>>C=C.C=C(O)C(C)=O  217 ± 1  77 ± 1
CC1=C(O)CCCO1>>CC1OCCCC1=O  270 ± 1  -36 ± 1
CC1=C(O)CCCO1>>C=CC/C(O)=C(/C)O  337 ± 1  52 ± 1
CC1=C(O)CCCO1>>C=C=C(O)CCCO  354 ± 1  124 ± 1
CC1=C(O)CCCO1>>C[C@@H]1O[C@H]2CC[C@@]12O  356 ± 8  113 ± 1
CC1=C(O)CCCO1>>CC1=C=CCCO1.O  379 ± 1  218 ± 1
CC1=C(O)CCCO1>>CCCOC(C)=C=O  396 ± 1  102 ± 1
CC1=NCC2=C1C2>>CC1=C2CC2C=N1  142 ± 2  -75 ± 2
CC1=NCC2=C1C2>>CC1=C2CC2=CN1  170 ± 2  -33 ± 2
CC(O)(Br)C(Cl)=C=NP>>Br.CC(=O)C(Cl)=C=NP  49 ± 3  23 ± 3
CC(O)(Br)C(Cl)=C=NP>>CC(=O)/C(Cl)=C(\Br)NP  197 ± 3  -69 ± 3
CC(O)(Br)C(Cl)=C=NP>>CC(O)(Br)/C(Cl)=C/N=P  214 ± 3  -28 ± 3
CC(O)(Br)C(Cl)=C=NP>>C[C@@]1(Br)O/C(=N\P)[C@H]1Cl  245 ± 3  -49 ± 3
CC(O)(Br)C(Cl)=C=NP>>CC(O)(Br)C#CN=P.Cl  258 ± 3  115 ± 3
CN[C@@]1(SC)CCC[C@H]1C>>C/N=C1/CCCC1C.CS  180 ± 3  66 ± 3
CN[C@@]1(SC)CCC[C@H]1C>>CCCC(C)/C(=N/C)SC  407 ± 3  25 ± 3
CN[C@@]1(SC)CCC[C@H]1C>>CCCCC/C(=N/C)SC  413 ± 3  27 ± 3
CN[C@@]1(SC)CCC[C@H]1C>>C/C=C\CC[C]NC.CS  446 ± 3  285 ± 3
CN[C@@]1(SC)CCC[C@H]1C>>C=CC(CCC)(NC)SC  473 ± 3  75 ± 3
CC1(C)NC(F)(F)C1PN>>CC1(C)N=C(F)C1PN.F  210 ± 3  76 ± 3
CC1(C)NC(F)(F)C1PN>>CC1(C)[CH-]C(F)(F)[NH+]1PN  302 ± 3  229 ± 3
CC1(C)NC(F)(F)C1PN>>CC1(C)C=[PH](N)C(F)(F)N1  317 ± 9  70 ± 3
CC1(C)NC(F)(F)C1PN>>C[C@@H]1CNC(F)(F)[C@H]1PN  356 ± 3  -62 ± 3
CC1(C)NC(F)(F)C1PN>>CC(C)(CPN)N=C(F)F  491 ± 3  13 ± 3
C=C1OC(=O)NNC1=O>>C=C1OC(=O)NN=C1O  178 ± 3  -13 ± 3
C=C1OC(=O)NNC1=O>>C=C1OC(O)=NNC1=O  192 ± 3  11 ± 3
C=C1OC(=O)NNC1=O>>C#CC(=O)NNC(=O)O  333 ± 3  67 ± 3
C=C1OC(=O)NNC1=O>>C=C1OC2(O)NN2C1=O  348 ± 3  140 ± 3
C[C@@H]1NC[C@@H](Br)O1>>CC(Br)NCC=O  111 ± 2  10 ± 2
FC(Cl)OC1=NNCCO1>>C=C.N=NC(=O)OC(F)Cl  225 ± 3  111 ± 3
FC(Cl)OC1=NNCCO1>>N=CCOC(=N)OC(F)Cl  299 ± 9  -37 ± 3
FC(Cl)OC1=NNCCO1>>FC(Cl)OC1=N[NH2+]C[CH-]O1  311 ± 3  270 ± 3
FC(Cl)OC1=NNCCO1>>CCO[C]OC(F)Cl.N#N  331 ± 3  -21 ± 3
FC(Cl)OC1=NNCCO1>>C=N/N=C(\OC)OC(F)Cl  421 ± 3  70 ± 3
FC(Cl)OC1=NNCCO1>>O=CCN/N=C/OC(F)Cl  437 ± 3  52 ± 3
CSCCC(=N)C(N)(N)F>>CSCCC(=N)C(=N)N.F  103 ± 3  16 ± 3
CSCCC(=N)C(N)(N)F>>CSCCC#N.NC(N)F  416 ± 9  28 ± 3
CSCCC(=N)C(N)(N)F>>CCSC.N#CC(N)(N)F  424 ± 3  49 ± 3
C=COCP.O=CON=S>>C=COC[PH2]1SN1OC=O  54 ± 3  -20 ± 3
C=COCP.O=CON=S>>O=COC(CN=S)OCP  77 ± 3  -196 ± 9
C=COCP.O=CON=S>>O=CC(CSN=O)OCP  189 ± 9  -90 ± 3
CC1(Cl)CCCOP1CO>>CC1=CCCOP1CO.Cl  171 ± 3  64 ± 3
CC1(Cl)CCCOP1CO>>CC1(CO)CCCOP1Cl  216 ± 3  -82 ± 3
CC1(Cl)CCCOP1CO>>C=CCC(C)(Cl)P(O)CO  315 ± 3  39 ± 3
CC1(Cl)CCCOP1CO>>CC(Cl)(CCC=O)PCO  351 ± 3  91 ± 3
CC[C@@H](SC)[C@@H](C)C(N)N>>CC[C@@H](SC)[C@@H](C)C=N.N  245 ± 3  46 ± 3